Easiest reactions found, calculated (gas phase, electronic energies; reactants and products apart; ±3 kJ/mol)

# CCCC#CC(C)CP

| product | barrier (kJ/mol) | reaction energy (kJ/mol) |
|---|---|---|
| C=P.CC=C=CCCC | 197 | 113 |
| C=C.C=C=CC(C)CP | 257 | 123 |
| CCC/C=C1/CC1CP | 444 | 31 |
| C#CCCC.C/C=C/P | 445 | 112 |
| C#CCCC.C=CCP | 448 | 116 |

---

# CC1(F)NC1=N.CC12O[S+]1[C-]2CO

| product | barrier (kJ/mol) | reaction energy (kJ/mol) |
|---|---|---|
| C[C@@]1(F)N[C@]1(N)[C@]1(C)OS/C1=C/O | 136 | -120 |